[2+1] cycloaddition: 5 computed examples (electronic energies, gas phase; relative to separate molecules; machine-learned potential)

barrier, reaction energy in eV
CSN=C=C=S.N=C1N=CCP1>>CSN=C=C1S[PH]12CC=NC2=N  0.26 ± 0.09  -0.56 ± 0.09
C=C=CS.C=[N+]=[N-]>>C=NN1C/C1=C/S  1.28 ± 0.02  -0.33 ± 0.02
C=C=CCO.C=[N+]=[N-]>>C=NN1C(=C)C1CO  1.39 ± 0.03  -0.43 ± 0.02
C=C=C.C=[N+]=[N-]>>C=NN1CC1=C  1.43 ± 0.02  -0.27 ± 0.02
C=C=CC(C)C.[N-]=[N+]=N>>CC(C)/C=C1/CN1N=N  1.92 ± 0.03  +0.28 ± 0.03